Calculated reactions (electronic energies, gas phase; relative to separate molecules; closed-shell steps only)

Reactant: C[BH-]([O+]1CC(C=O)C1)C(C)(C)C
Product: CB(OCC(C)C=O)C(C)(C)C
Barrier: 49.5 ± 0.9 kcal/mol

* * *

Reactant: N#Cc1ccc(CC(=O)SCCO)cc1
Product: C=CO.N#Cc1ccc(CC(O)=S)cc1
Barrier: 57.9 ± 1.1 kcal/mol

Reactant: N#Cc1ccc(CC(=O)SCCO)cc1
Product: C=O.CSC(=O)Cc1ccc(C#N)cc1
Barrier: 88.6 ± 2.3 kcal/mol

* * *

Reactant: CO[C@@](C)(N)[C@@H](C)[C@@H](C)N
Product: C=C(N)[C@@H](C)[C@@H](C)N.CO
Barrier: 52.6 ± 0.7 kcal/mol

Reactant: CO[C@@](C)(N)[C@@H](C)[C@@H](C)N
Product: CO[C@@](C)(N)[C-](C)[C@@H](C)[NH3+]
Barrier: 74.3 ± 0.7 kcal/mol

Reactant: CO[C@@](C)(N)[C@@H](C)[C@@H](C)N
Product: CN[C@H](C)[C@H](C)[C@](C)(N)O
Barrier: 82.2 ± 0.7 kcal/mol

Reactant: CO[C@@](C)(N)[C@@H](C)[C@@H](C)N
Product: C.COC(=N)[C@@H](C)[C@@H](C)N
Barrier: 96.3 ± 0.7 kcal/mol

Reactant: CO[C@@](C)(N)[C@@H](C)[C@@H](C)N
Product: CCC(C)N.COC(C)=N
Barrier: 100.5 ± 0.7 kcal/mol

Reactant: CO[C@@](C)(N)[C@@H](C)[C@@H](C)N
Product: CC=N.CCC(C)(N)OC
Barrier: 102.5 ± 0.7 kcal/mol

* * *

Reactant: CS(=O)c1ccc[nH]1.O=[N+]([O-])O
Product: CS(=O)C12NC=CC1ON(O)O2
Barrier: 36.7 ± 0.9 kcal/mol

Reactant: CS(=O)c1ccc[nH]1.O=[N+]([O-])O
Product: CS(=O)(=O)c1ccc[nH]1.O=NO
Barrier: 56.1 ± 1.0 kcal/mol

* * *

Reactant: C#[N+][O-].Clc1ccc[nH]1
Product: ClC1=C[C@@H]2C=NO[C@@H]2N1
Barrier: 17.5 ± 0.6 kcal/mol

Reactant: C#[N+][O-].Clc1ccc[nH]1
Product: Cl[C@@]12NC=C[C@@H]1C=NO2
Barrier: 19.6 ± 0.6 kcal/mol

Reactant: C#[N+][O-].Clc1ccc[nH]1
Product: O/N=C\n1cccc1Cl
Barrier: 27.0 ± 0.6 kcal/mol

Reactant: C#[N+][O-].Clc1ccc[nH]1
Product: [O-][N+]1=C[C@@]2(Cl)C=C[C@@H]1N2
Barrier: 31.0 ± 0.6 kcal/mol

Reactant: C#[N+][O-].Clc1ccc[nH]1
Product: C=NOc1cc[nH]c1Cl
Barrier: 47.3 ± 0.6 kcal/mol

* * *

Reactant: C#[N+][O-].N#Cc1ccc[nH]1
Product: c1c[nH]c(-c2ncno2)c1
Barrier: 10.8 ± 0.7 kcal/mol

Reactant: C#[N+][O-].N#Cc1ccc[nH]1
Product: N#Cc1cc(/C=N\O)c[nH]1
Barrier: 24.4 ± 0.7 kcal/mol

Reactant: C#[N+][O-].N#Cc1ccc[nH]1
Product: N#Cc1cccn1/C=N\O
Barrier: 29.6 ± 0.7 kcal/mol

Reactant: C#[N+][O-].N#Cc1ccc[nH]1
Product: C#N.N#Cc1cccn1O
Barrier: 71.0 ± 0.7 kcal/mol

* * *

Reactant: Brc1ccc[nH]1.C=[N+](C)[O-]
Product: CN(O)Cn1cccc1Br
Barrier: 19.2 ± 0.7 kcal/mol

Reactant: Brc1ccc[nH]1.C=[N+](C)[O-]
Product: CN1C[C@@]2(Br)NC=C[C@H]2O1
Barrier: 20.0 ± 0.7 kcal/mol

Reactant: Brc1ccc[nH]1.C=[N+](C)[O-]
Product: CN1C[C@@H]2C=C(Br)N[C@@H]2O1
Barrier: 21.8 ± 0.7 kcal/mol

Reactant: Brc1ccc[nH]1.C=[N+](C)[O-]
Product: CN1C[C@@H]2NC(Br)=C[C@@H]2O1
Barrier: 22.0 ± 0.7 kcal/mol

Reactant: Brc1ccc[nH]1.C=[N+](C)[O-]
Product: CN(O)Cc1c[nH]c(Br)c1
Barrier: 32.6 ± 0.7 kcal/mol

* * *

Reactant: CP(C)CSC(=O)Cc1ccc(Cl)cc1
Product: CP(C)CSC(=O)/C=C1/C=CC(Cl)=CC1
Barrier: 96.4 ± 1.1 kcal/mol